Calculated reactions, lowest barriers found (gas phase, electronic energies; reactants and products apart; from a machine-learned potential)

Start: CNC.O=CCC(=O)O
1. CN(C)C(O)CC(=O)O; barrier 20.8 ± 0.6 kcal/mol, energy change -18.2 ± 0.6 kcal/mol  (addition)

---

Start: CO.O=C(O)CCF
1. COC(O)(O)CCF; barrier 36.8 ± 0.6 kcal/mol, energy change -2.8 ± 0.6 kcal/mol  (addition)
2. COC(=O)CCF.O; barrier 41.7 ± 0.6 kcal/mol, energy change -4.4 ± 0.6 kcal/mol

---

Start: O=C(O)CCl
1. Cl.O=C1CO1; barrier 54.6 ± 0.4 kcal/mol, energy change 44.1 ± 0.3 kcal/mol  (loss of hydrogen chloride)
2. OC(O)=CCl; barrier 71.6 ± 0.3 kcal/mol, energy change 25.2 ± 0.3 kcal/mol  ([1,3] hydrogen shift)
3. CCl.O=C=O; barrier 75.7 ± 0.3 kcal/mol, energy change -9.1 ± 0.4 kcal/mol  (loss of chloromethane)
4. O.O=C=CCl; barrier 77.7 ± 0.4 kcal/mol, energy change 41.6 ± 0.3 kcal/mol  (loss of water)
5. OC1(Cl)CO1; barrier 81.5 ± 0.3 kcal/mol, energy change 38.4 ± 0.3 kcal/mol

---

Start: CCN1OC1S
1. CCN(S)C=O; barrier 31.8 ± 2.0 kcal/mol, energy change -52.5 ± 0.4 kcal/mol
2. CC[NH+]1OC1[S-]; barrier 34.7 ± 0.4 kcal/mol, energy change 17.0 ± 0.4 kcal/mol  ([1,3] hydrogen shift)
3. CCN(O)C=S; barrier 39.3 ± 0.4 kcal/mol, energy change -24.2 ± 0.4 kcal/mol
4. C/C=N/C(O)S; barrier 47.8 ± 2.0 kcal/mol, energy change -44.9 ± 0.4 kcal/mol
5. C/C=N\C(O)S; barrier 52.3 ± 0.4 kcal/mol, energy change -42.6 ± 0.4 kcal/mol